Calculated reactions (gas phase, electronic energies; ±2 kcal/mol)

**S=C=C1CC2C=C1OC2**

| product | barrier (kcal/mol) | kind |
|---|---|---|
| S=C=C1C[C@H]2CO[C][C@@H]12 | 5.6 | [1,2] shift of a group |
| O=C1C(=C=S)C[C@H]2C[C@@H]12 | 26.5 | [1,3] shift of a group |
| S=C=C1CC=CC12CO2 | 33.4 | [1,3] shift of a group |